Lowest calculated barriers found (gas phase, no zero-point energy; relative to separate molecules; products apart, ions in contact; closed-shell steps only; from a machine-learned potential)

reaction, barrier, reaction energy (kcal/mol)
COCCC(O)=[OH+] >> C[OH+]CCC(=O)O  0 ± 1  0 ± 1
COCCC(O)=[OH+] >> CC[OH+]C.O=C=O  87 ± 1  -3 ± 1
COCCC(O)=[OH+] >> C[OH+]CC=C(O)O  89 ± 1  +26 ± 1
CC(N)(F)C#CCOO >> CC(=N)C#CCOO.F  42 ± 1  +11 ± 1
CC(N)(F)C#CCOO >> C=C(N)C#CCOO.F  46 ± 1  +15 ± 1
CC(N)(F)C#CCOO >> CC(N)=C=C=COO.F  50 ± 1  +20 ± 1
CC(N)(F)C#CCOO >> C=C=C(OO)C(C)(N)F  60 ± 1  0 ± 1
CC(N)(F)C#CCOO >> C#CCOO.CC(=N)F  71 ± 1  +15 ± 1
CC(N)(F)C#CCOO >> C.N=C(F)C#CCOO  108 ± 1  +17 ± 1
NCC(CN)C(N)CF >> C=C(CN)C(N)CF.N  67 ± 1  +14 ± 1
NCC(CN)C(N)CF >> F.NCC1(CN)CC1N  79 ± 1  +16 ± 1
NCC(CN)C(N)CF >> CF.N=CC(CN)CN  85 ± 1  +20 ± 1
NCC(CN)C(N)CF >> N=CCF.NCCCN  104 ± 1  +21 ± 1
NCC(CN)C(N)CF >> C=N.NCCC(N)CF  108 ± 1  +22 ± 1
NCC(CN)C(N)CF >> NCC(F)C(CN)CN  132 ± 2  -1 ± 1
NCC#C/C(F)=N/N=S >> NCC#CC1(F)N=NS1  24 ± 1  -1 ± 1
NCC#C/C(F)=N/N=S >> FC(=C=C1CN1)NN=S  60 ± 1  +20 ± 1
NCC#C/C(F)=N/N=S >> F.NC=C=C=C=NN=S  77 ± 1  +30 ± 1
N[C@@H]1N=C[C@H](Br)C[C@@H]1F >> N=C[C@@H](F)C[C@@H](Br)C=N  58 ± 1  +14 ± 1
CCC(NC)(OC)N(C)S >> CC/C(=N/C)OC.CNS  53 ± 1  +10 ± 1
CCC(NC)(OC)N(C)S >> C.C=N.CCC(=O)N(C)S  83 ± 1  +2 ± 1
CC(=O)SCN.N#CC1=C(S)C1 >> C[C@@](O)(SCN)[C@]1(C#N)CC1=S  20 ± 1  -18 ± 1
CC(=O)SCN.N#CC1=C(S)C1 >> CC(=O)SC[NH2+]C1(C#N)C[C-]1S  28 ± 1  +23 ± 1
CC(=O)SCN.N#CC1=C(S)C1 >> CC(O)(SCN)SC1=C(C#N)C1  34 ± 1  -2 ± 1
CC(=O)SCN.N#CC1=C(S)C1 >> C[C@@H](O[C@]1(C#N)C=C1S)SCN  52 ± 1  +9 ± 1
CC/C(=C/F)C(=N)F >> CCC1=C(F)NC1F  65 ± 1  +20 ± 1